Substituent effects on [R]COC(=O)OC with dimethylborane (addition), calculated (gas phase, electronic energies; relative to separate molecules; lowest routes found; machine-learned potential, ±0.7 kcal/mol)

R = 2-thienyl: CBC.COC(=O)OCc1cccs1 → COC(OCc1cccs1)OB(C)C

barrier relative to R = H, reaction energy (kcal/mol)
- cyclobutyl  -1  -31
- chloromethyl  0  -31
- H  0  -31
- silyl  0  -33
- chloro  1  -34
- 2-thienyl  1  -33
- mercapto  2  -30
- hydroxy  2  -30
- hydroxymethyl  3  -32
(R = H: 12 kcal/mol)